Isomers by computed energy, eV (gas phase, no zero-point energy; best shapes found; ±0.02 eV)

| isomer | energy |
|---|---|
| B/C(C)=C/C(Cl)=N/O | 0.00 |
| C[C@H]1B[C@@H]1/C(Cl)=N/O | 0.59 |
| C[C@H]1B[C@H]1/C(Cl)=N/O | 0.60 |
| BC(=C)/C=C(/Cl)NO | 0.68 |
| BC(C)=C=C(Cl)NO | 1.26 |